[R]COC(C)=O with methanethiol: computed barriers for 5 substituents R (gas phase, electronic energies; reactants and products apart; closed-shell steps only; lowest routes found; ±0.03 eV)

R = trifluoromethyl: CC(=O)OCC(F)(F)F.CS → CC(=O)CS.OCC(F)(F)F

| R | barrier (eV) | reaction energy (eV) |
|---|---|---|
| fluoromethyl | 3.26 | +0.50 |
| H | 3.26 | +0.60 |
| trifluoromethyl | 3.37 | +0.46 |
| methoxymethyl | 3.47 | +0.47 |
| dihydroxyboryl | 3.63 | +0.56 |